Lowest calculated barriers found (electronic energies, gas phase; products apart; closed-shell steps only)

COCCSSCOC(C)=O

| product | reaction energy (kcal/mol) | barrier (kcal/mol) | kind |
|---|---|---|---|
| C=CSSCOC(C)=O.CO | 18 ± 1 | 68 ± 1 | loss of methanol |
| CC(=O)OCS.COCC=S | 28 ± 1 | 73 ± 2 |  |
| C=C(O)OCSSCCOC | 29 ± 1 | 76 ± 1 | [1,3] hydrogen shift |
| C=COC.CC(=O)OCSS | 20 ± 1 | 84 ± 1 |  |
| C.CC(=O)OCSSCC=O | -1 ± 1 | 89 ± 2 | loss of methane |